Computed reactant, transition state and product (gas phase, electronic energies; ±0.8 kcal/mol)

C=CC(C=C)=C(C)N → C=C/C(=C/C)C(C)=N ([1,5] hydrogen shift)

Start (Å)
C 2.227 1.174 0.266
C 1.596 0.008 0.080
C 0.158 -0.201 -0.131
C -0.235 -1.211 -1.105
C 0.589 -1.809 -1.979
C -0.789 0.446 0.604
C -2.264 0.201 0.438
N -0.489 1.411 1.553
H 3.294 1.203 0.426
H 1.703 2.120 0.229
H 2.197 -0.897 0.067
H -1.276 -1.511 -1.111
H 1.635 -1.548 -2.050
H 0.221 -2.571 -2.650
H -2.547 -0.781 0.816
H -2.833 0.952 0.985
H -2.564 0.258 -0.605
H 0.467 1.416 1.872
H -1.159 1.486 2.299

Saddle point (Å), 28.8 kcal/mol above the start
C 2.032 1.079 0.829
C 1.506 0.014 0.057
C 0.161 -0.127 -0.283
C -0.255 -1.202 -1.184
C 0.498 -1.675 -2.185
C -0.800 0.567 0.505
C -2.228 0.094 0.541
N -0.414 1.557 1.290
H 3.015 0.920 1.258
H 1.901 2.083 0.433
H 2.133 -0.848 -0.154
H -1.233 -1.642 -1.032
H 1.460 -1.240 -2.420
H 0.157 -2.499 -2.796
H -2.296 -0.944 0.869
H -2.817 0.714 1.213
H -2.673 0.155 -0.452
H 0.881 1.370 1.502
H -1.096 1.771 2.010

Product (Å), 1.2 kcal/mol from the start
C 2.099 0.851 1.122
C 1.466 -0.051 0.114
C 0.162 -0.166 -0.197
C -0.265 -1.138 -1.222
C 0.344 -1.293 -2.401
C -0.903 0.624 0.477
C -2.208 -0.080 0.748
N -0.678 1.846 0.776
H 2.927 0.339 1.610
H 2.503 1.740 0.634
H 2.138 -0.719 -0.415
H -1.123 -1.761 -0.996
H 1.174 -0.660 -2.687
H 0.019 -2.045 -3.104
H -2.040 -1.029 1.258
H -2.853 0.543 1.364
H -2.726 -0.297 -0.185
H 1.388 1.198 1.864
H -1.495 2.244 1.239

Changing bonds at start, saddle and product (Å; atoms numbered as listed): N8–H18 1.01, 1.33, 2.42; C1–H18 2.39, 1.36, 1.09


C#C[C@H](C)[C@](C)(N)C1=CNO1 → C#C[C@H](C)[C@](C)(N)C(=O)C=N (ring opening)

Start (Å)
C 1.124 1.061 3.067
C 0.994 0.432 2.045
C 0.822 -0.309 0.794
C 2.074 -0.193 -0.076
C -0.484 0.145 0.081
C -0.408 1.607 -0.363
N -1.585 -0.139 1.000
C -0.726 -0.720 -1.106
C -1.318 -1.866 -1.461
N -0.708 -1.798 -2.769
O -0.158 -0.487 -2.361
H 1.250 1.603 3.971
H 0.663 -1.359 1.049
H 2.928 -0.604 0.457
H 1.943 -0.738 -1.009
H 2.292 0.848 -0.308
H -1.369 1.913 -0.775
H 0.349 1.756 -1.131
H -0.174 2.240 0.493
H -1.423 0.344 1.875
H -2.452 0.209 0.614
H -1.896 -2.662 -1.032
H -1.381 -1.561 -3.497

Saddle point (Å), 18.5 kcal/mol above the start
C 1.029 1.068 3.075
C 0.955 0.442 2.047
C 0.865 -0.295 0.783
C 2.138 -0.092 -0.038
C -0.445 0.097 0.036
C -0.418 1.556 -0.420
N -1.552 -0.225 0.935
C -0.607 -0.791 -1.158
C -1.372 -1.871 -1.449
N -1.086 -1.993 -2.819
O 0.055 -0.572 -2.301
H 1.107 1.608 3.985
H 0.760 -1.355 1.025
H 2.992 -0.473 0.518
H 2.075 -0.619 -0.988
H 2.311 0.964 -0.234
H -1.378 1.816 -0.866
H 0.356 1.737 -1.162
H -0.245 2.200 0.442
H -1.432 0.272 1.810
H -2.426 0.086 0.527
H -1.845 -2.642 -0.869
H -1.480 -1.198 -3.321

Product (Å), -59.0 kcal/mol from the start
C 0.775 0.739 3.134
C 0.750 0.253 2.030
C 0.703 -0.319 0.682
C 2.051 -0.152 -0.022
C -0.485 0.294 -0.111
C -0.285 1.776 -0.387
N -1.707 -0.008 0.635
C -0.590 -0.487 -1.419
C -1.003 -1.945 -1.341
N -1.082 -2.667 -2.384
O -0.349 0.007 -2.499
H 0.811 1.156 4.109
H 0.494 -1.386 0.794
H 2.821 -0.692 0.525
H 2.012 -0.541 -1.038
H 2.339 0.896 -0.063
H -1.167 2.177 -0.885
H 0.565 1.957 -1.041
H -0.140 2.307 0.553
H -1.595 0.287 1.599
H -2.485 0.517 0.253
H -1.239 -2.363 -0.370
H -0.839 -2.087 -3.194

Bond lengths, start to saddle to product (Å; atoms in order): N10–O11 1.48, 1.89, 2.77


C[C@H](O)CC(=S)C(=O)[C@H](C)O → C=C(S)C(=O)C(C)O.CC=O (loss of acetaldehyde)

Start (Å)
C 0.777 0.895 1.914
C 1.551 1.601 0.816
O 0.920 2.808 0.433
C 1.839 0.709 -0.412
C 0.588 0.172 -1.017
S -0.128 0.776 -2.346
C 0.019 -1.079 -0.386
O 0.777 -1.991 -0.138
C -1.475 -1.220 -0.111
C -2.107 -2.189 -1.100
O -2.153 0.016 -0.043
H 0.729 1.532 2.795
H -0.249 0.694 1.594
H 1.248 -0.049 2.186
H 2.525 1.909 1.197
H 0.013 2.610 0.180
H 2.456 -0.133 -0.093
H 2.372 1.307 -1.146
H -1.529 -1.642 0.892
H -2.082 -1.770 -2.107
H -1.565 -3.132 -1.100
H -3.141 -2.369 -0.816
H -2.202 0.365 -0.938

Saddle point (Å), 32.4 kcal/mol above the start
C 0.533 1.285 1.882
C 1.326 1.954 0.811
O 0.790 2.770 -0.003
C 1.968 0.281 -0.583
C 0.659 -0.021 -0.833
S -0.318 0.996 -1.817
C 0.091 -1.217 -0.086
O 0.855 -2.012 0.421
C -1.414 -1.452 0.013
C -1.935 -2.134 -1.244
O -2.131 -0.278 0.341
H 0.434 2.005 2.699
H -0.466 1.027 1.533
H 1.042 0.402 2.261
H 2.402 2.056 0.952
H 0.112 2.220 -0.761
H 2.549 -0.372 0.054
H 2.477 1.018 -1.188
H -1.533 -2.123 0.862
H -1.821 -1.487 -2.113
H -1.398 -3.064 -1.424
H -2.992 -2.358 -1.110
H -2.045 0.320 -0.414

Product (Å), 12.5 kcal/mol from the start
C 0.629 1.863 2.015
C 1.301 2.916 1.199
O 1.207 3.028 -0.003
C 2.021 -0.229 -0.709
C 0.737 -0.460 -1.003
S -0.251 0.663 -1.958
C 0.103 -1.716 -0.476
O 0.756 -2.734 -0.381
C -1.356 -1.711 -0.026
C -2.265 -2.164 -1.160
O -1.757 -0.478 0.541
H 0.074 2.335 2.828
H -0.031 1.240 1.418
H 1.397 1.241 2.480
H 1.932 3.628 1.758
H 0.264 1.780 -1.417
H 2.559 -0.949 -0.107
H 2.531 0.661 -1.049
H -1.400 -2.438 0.783
H -2.227 -1.467 -1.996
H -1.964 -3.149 -1.513
H -3.290 -2.213 -0.799
H -1.787 0.169 -0.173

Changing bonds at start, saddle and product (Å; atoms numbered as listed): C2–C4 1.54, 2.27, 3.75; O3–H16 0.96, 1.16, 2.11; S6–H16 3.13, 1.67, 1.34